Loss of hydrogen bromide, calculated barrier and reaction energy (gas phase, electronic energies; products apart; closed-shell steps only; ±0.6 kcal/mol)

barrier, reaction energy in kcal/mol
C/C(Br)=C(/C)C(C)Cl | Br.C=C=C(C)C(C)Cl | 63.5 | 31.6
CC1(C)OCC[C@](C)(Br)[C@H]1N | Br.CC1=CCOC(C)(C)C1N | 45.3 | 18.5
O=C1CC(Br)C1=C=S | Br.O=C1C=CC1=C=S | 49.8 | 25.9
C=C(C)N(C)C(=C)Br | Br.C#CN(C)C(=C)C | 38.9 | 35.1
CC(Br)CC(C)(C)F | Br.C=CCC(C)(C)F | 53.1 | 22.1
CC(C)(F)C1(Br)CCCC1 | Br.CC(C)(F)C1=CCCC1 | 46.5 | 20.0